Loss of carbon dioxide, calculated (gas phase, electronic energies; products apart; closed-shell steps only; ±0.8 kcal/mol)

(reaction energy, barrier; kcal/mol)
- O=C(O)CCNC(=O)Cc1ccco1 → CCNC(=O)Cc1ccco1.O=C=O: -4.9, 74.9
- O=C(O)Cc1cc(=O)[nH]c(=O)[nH]1 → Cc1cc(=O)[nH]c(=O)[nH]1.O=C=O: -7.0, 76.2
- CCC(=O)NCCC(=O)O → CCNC(=O)CC.O=C=O: -2.7, 76.8
- O=C(O)c1cc(=O)[nH]c(=O)[nH]1 → O=C=O.O=c1cc[nH]c(=O)[nH]1: -4.3, 77.3
- CS(=O)CNC(=O)CC(=O)O → CC(=O)NCS(C)=O.O=C=O: -6.9, 77.9
- CC(=O)NCC(=O)O → CNC(C)=O.O=C=O: -3.8, 78.1